[R]C1C=CCC1 with methanol (addition): computed barriers for 5 substituents R (electronic energies, gas phase; relative to separate molecules; closed-shell steps only; lowest routes found; from a machine-learned potential, ±0.4 kcal/mol)

R = oxiranyl: C1=C[C@@H]([C@@H]2CO2)CC1.CO → CO[C@H]1CCC[C@@H]1[C@@H]1CO1

R,barrier / kcal/mol,reaction energy / kcal/mol
cyclobutyl,52.4,-16.0
oxiranyl,53.7,-16.2
formyl,53.7,-16.4
difluoromethyl,54.2,-15.7
acetyl,55.5,-16.9